Isomers, calculated energies in eV (gas phase, electronic energies; best shapes found; machine-learned potential, ±0.03 eV)

C[C@H]1CCC[Si@]1([SiH3])Br < C[Si@]1([SiH3])CCC[C@H]1Br < C=[Si]([SiH3])CCCCBr
0.00, 1.12, 2.92

---

CCC(OC)(OC)N(C)S < CCC(S)(OC)N(C)OC < CCC([S-])(OC)[NH+](C)OC
0.00, 1.06, 1.89